Computed reactions, easiest found (electronic energies, gas phase; reactants and products apart; closed-shell steps only; machine-learned potential)

Reactions of COCCC(=O)O.CP(C)C

| product | barrier (eV) | reaction energy (eV) | kind |
|---|---|---|---|
| COCCC(=O)P(C)(C)(C)O | 1.33 ± 0.03 | 0.86 ± 0.03 |  |
| C.COCCC(=O)OP(C)C | 2.93 ± 0.03 | -0.39 ± 0.03 |  |


Reactions of CC(=O)O.CP(C)C

| product | barrier (eV) | reaction energy (eV) | kind |
|---|---|---|---|
| CP(C)CC(C)(O)O | 3.43 ± 0.02 | 0.02 ± 0.02 | addition |
| CC(=O)CP(C)C.O | 3.45 ± 0.02 | 0.40 ± 0.02 |  |
| CP(C)OC(C)(C)O | 3.93 ± 0.02 | -0.29 ± 0.02 |  |
| CC(C)=O.CP(C)O | 4.35 ± 0.02 | 0.09 ± 0.02 |  |


Reactions of CP(C)C.O=C(O)CC1CC1

| product | barrier (eV) | reaction energy (eV) | kind |
|---|---|---|---|
| CP(C)CC(O)(O)CC1CC1 | 3.38 ± 0.03 | 0.02 ± 0.03 | addition |


Reactions of C=CO.NCCC(=O)O

| product | barrier (eV) | reaction energy (eV) | kind |
|---|---|---|---|
| CC=O.NCCC(=O)O | 0.72 ± 0.03 | -0.40 ± 0.03 |  |
| NCCC(O)(O)CC=O | 1.19 ± 0.03 | -0.34 ± 0.03 | addition |
| CC(O)OC(=O)CCN | 1.25 ± 0.03 | -0.80 ± 0.03 | addition |
| NCCC(=O)OCCO | 2.04 ± 0.03 | -0.42 ± 0.03 | addition |
| NC/C=C(\O)OCCO | 2.24 ± 0.03 | 0.67 ± 0.03 | addition |
| CC(O)NCCC(=O)O | 2.28 ± 0.03 | -0.94 ± 0.03 | addition |


Reactions of C=CO.CS(=O)CC(=O)O

| product | barrier (eV) | reaction energy (eV) | kind |
|---|---|---|---|
| CC(O)OC(=O)CS(C)=O | 1.05 ± 0.03 | -0.77 ± 0.03 | addition |
| CS(=O)CC(O)(O)CC=O | 1.12 ± 0.03 | -0.46 ± 0.03 | addition |


Reactions of C=CO.O=C(O)CC1CCC1

| product | barrier (eV) | reaction energy (eV) | kind |
|---|---|---|---|
| CC(O)OC(=O)CC1CCC1 | 1.24 ± 0.02 | -1.01 ± 0.02 | addition |
| O/C=C/C(O)(O)CC1CCC1 | 3.22 ± 0.02 | 0.15 ± 0.02 | addition |


Reactions of C=CO.O=C(O)CCc1ccccc1

| product | barrier (eV) | reaction energy (eV) | kind |
|---|---|---|---|
| CC(O)O/C(O)=C\Cc1ccccc1 | 1.96 ± 0.02 | 0.24 ± 0.02 | addition |
| O=CCOC(O)CCc1ccccc1 | 2.85 ± 0.02 | 0.34 ± 0.02 | addition |


Reactions of C=CO.O=C(O)Cc1ccncc1

| product | barrier (eV) | reaction energy (eV) | kind |
|---|---|---|---|
| O=CCC1CC(CC(=O)O)=CC=N1 | 1.83 ± 0.04 | -0.10 ± 0.04 | addition |
| O=CC[C@H]1C=NC=C[C@@H]1CC(=O)O | 2.00 ± 0.04 | 0.00 ± 0.04 | addition |
| O=C(Cc1ccncc1)OCCO | 2.64 ± 0.04 | -0.48 ± 0.04 | addition |
| C=COC1CC(CC(=O)O)=CC=N1 | 2.86 ± 0.04 | 0.56 ± 0.04 | addition |


Reactions of C=CO.O=C(O)Cc1cccs1

| product | barrier (eV) | reaction energy (eV) | kind |
|---|---|---|---|
| CC=O.O=C(O)Cc1cccs1 | 0.45 ± 0.04 | -0.40 ± 0.04 |  |
| CC(O)OC(=O)Cc1cccs1 | 1.09 ± 0.04 | -0.91 ± 0.04 | addition |


Reactions of C=CO.CSCC(=O)O

| product | barrier (eV) | reaction energy (eV) | kind |
|---|---|---|---|
| CC=O.CSCC(=O)O | 0.49 ± 0.03 | -0.40 ± 0.03 |  |
| CSCC(O)(O)CC=O | 1.10 ± 0.03 | -0.43 ± 0.03 | addition |
| CC=O.CSC=C(O)O | 1.56 ± 0.03 | 0.43 ± 0.03 |  |


Reactions of C=CO.CN(C)CC(=O)O

| product | barrier (eV) | reaction energy (eV) | kind |
|---|---|---|---|
| CC=O.CN(C)CC(=O)O | 0.78 ± 0.03 | -0.40 ± 0.03 | hydrogen shift, carried by another molecule |
| CN(C)CC(=O)OCCO | 1.91 ± 0.03 | -0.39 ± 0.03 | addition |
| C=COC(=O)CN(C)C.O | 1.98 ± 0.03 | 0.12 ± 0.03 |  |
| C=CCN(C)CC(=O)O.O | 4.38 ± 0.03 | -0.29 ± 0.03 |  |


Reactions of O.O=C(O)COC(F)(F)F

| product | barrier (eV) | reaction energy (eV) | kind |
|---|---|---|---|
| OC(O)(O)COC(F)(F)F | 1.81 ± 0.03 | -0.05 ± 0.03 | addition |
| F.O=C(O)COC(O)(F)F | 2.79 ± 0.03 | -0.24 ± 0.03 |  |